Isomers, calculated energies in kJ/mol (gas phase, no zero-point energy; best shapes found)

CNC(C)/C(S)=C\N  0
CN/C(C)=C(/S)CN  10 ± 2
CNC(C)C(=S)CN  19 ± 2
CN[C@@H](C)[C@@H]([S-])C=[NH2+]  70 ± 2

C/C=C/[C@@H](S)N1CS[C@H]1C  0
C=CSCNC(S)/C=C/C  4 ± 3
C=CSC[NH2+]C([S-])/C=C/C  82 ± 3

CC(=O)C1=C(C)[SiH2]CPC1  0
C=C1[SiH2]CPC/C1=C(\C)O  27 ± 3
CC(=O)[C@@]12CPC[Si@@H]1[C@H]2C  40 ± 3
C/C(O)=C1/[C@@H]2PC[SiH2][C@]12C  86 ± 3
C=PC/C(C(C)=O)=C(/C)[SiH3]  127 ± 3

CC/C(=N/N)C(C)=O  0
CCC1=NC1(C)ON  216 ± 2
C/C(ON)=C1/NC1C  262 ± 2
C[C@@H]1[C@H]2N1[C@@]2(C)ON  274 ± 2

C=C(/N=C/CC)[SiH2]C  0
C/C=C\N=C(/C)[SiH2]C  3 ± 2
C[SiH2]/C(C)=N\C1CC1  45 ± 2
C=C(/[NH+]=C/CC)[SiH-]C  219 ± 9